Easiest reactions found, calculated (electronic energies, gas phase; reactants and products apart; closed-shell steps only; from a machine-learned potential)

Start: CC(=O)SC#N.NCSC(=O)F
→ C=C(OC(O)(F)SCN)SC#N: Ea = 48.9 ± 0.8 kcal/mol   energy change +22.2 ± 0.8 kcal/mol


Start: CSN=C=O.PC(S)/C=C/Br
→ CSN(C=O)PC(S)/C=C/Br: Ea = 45.6 ± 0.8 kcal/mol   energy change -22.1 ± 0.8 kcal/mol


Start: C=C(C)C(N)=O.S=C1SCS1
→ CC1=C(N)OC2(SCS2)SC1: Ea = 30.0 ± 0.8 kcal/mol   energy change +9.9 ± 0.8 kcal/mol
→ C=C(CSC1SCS1)C(N)=O: Ea = 34.4 ± 0.8 kcal/mol   energy change -2.0 ± 0.8 kcal/mol
→ CC1=C(N)OSC2(C1)SCS2: Ea = 39.5 ± 2.1 kcal/mol   energy change +17.5 ± 0.8 kcal/mol
→ C=C(C)C(=O)NC(=S)SCS: Ea = 45.1 ± 0.8 kcal/mol   energy change -4.8 ± 0.8 kcal/mol


Start: C/N=C(/O)C12[CH-][S+]1O2
→ CNC(=O)C12[CH-][S+]1O2: Ea = 32.0 ± 0.6 kcal/mol   energy change -15.7 ± 0.6 kcal/mol
→ C=N/C(O)=C1\CSO1: Ea = 42.0 ± 0.6 kcal/mol   energy change +16.1 ± 0.6 kcal/mol


Start: C[C@H](CC#N)[C@@](C)(O)F
→ CC(=O)C(C)CC#N.F: Ea = 43.7 ± 0.6 kcal/mol   energy change +10.2 ± 0.6 kcal/mol
→ C=C(O)C(C)CC#N.F: Ea = 53.9 ± 0.6 kcal/mol   energy change +21.2 ± 0.6 kcal/mol
→ C[C@@H]1CC(=N)O[C@@]1(C)F: Ea = 63.3 ± 0.6 kcal/mol   energy change -2.8 ± 0.6 kcal/mol
→ C=C=N.C=CC(C)(O)F: Ea = 73.4 ± 0.7 kcal/mol   energy change +53.7 ± 0.6 kcal/mol
→ C[C@H](C=C=N)[C@@](C)(O)F: Ea = 95.2 ± 0.6 kcal/mol   energy change +25.8 ± 0.6 kcal/mol


Start: C=C1CC[C@]12O[C@H](C)[C@@H](Br)O2
→ Br.C=C1CCC12OC=C(C)O2: Ea = 39.8 ± 0.8 kcal/mol   energy change +22.0 ± 0.8 kcal/mol
→ C=C1CCC1=O.CC(Br)C=O: Ea = 43.7 ± 0.8 kcal/mol   energy change +10.5 ± 0.8 kcal/mol
→ C=C1CC=C1O[C@H](C)[C@H](O)Br: Ea = 50.9 ± 0.8 kcal/mol   energy change +15.0 ± 0.8 kcal/mol


Start: C=CP(OC)/C(BC)=N\N
→ CB/C(N=N)=P(=C/C)\OC: Ea = 36.9 ± 0.7 kcal/mol   energy change +21.4 ± 0.7 kcal/mol
→ C=C.CB/C(N=N)=P\OC: Ea = 44.8 ± 0.7 kcal/mol   energy change +29.0 ± 0.7 kcal/mol
→ CB[C@]1(N=N)[C@@H](C)P1OC: Ea = 47.9 ± 0.7 kcal/mol   energy change +5.3 ± 0.7 kcal/mol
→ C=O.CBC(=N/N)/P=C\C: Ea = 49.5 ± 0.7 kcal/mol   energy change +26.4 ± 0.7 kcal/mol


Start: CC(N)CCP.CC1=C(N)C1
→ C[C@H]1C[C@]1(N)PCC[C@H](C)N: Ea = 33.6 ± 0.8 kcal/mol   energy change -48.4 ± 0.8 kcal/mol


Start: CSC(C)(O)C1(C)C=C1
→ CC(=O)C1(C)C=C1.CS: Ea = 45.1 ± 0.6 kcal/mol   energy change +9.0 ± 0.6 kcal/mol
→ CC1=CC1.CSC(C)=O: Ea = 49.2 ± 0.6 kcal/mol   energy change +2.7 ± 0.6 kcal/mol
→ CS[C@]1(C)O[C@H]2C[C@]21C: Ea = 60.3 ± 2.1 kcal/mol   energy change -11.1 ± 0.6 kcal/mol
→ CS[C@]1(O)C[C@H]2C[C@]21C: Ea = 60.3 ± 2.1 kcal/mol   energy change -21.8 ± 0.6 kcal/mol
→ C=C(SC)C1(C)C=C1.O: Ea = 72.5 ± 0.6 kcal/mol   energy change +16.5 ± 0.6 kcal/mol
→ CC1C=C1.CSC(C)=O: Ea = 79.5 ± 0.6 kcal/mol   energy change +6.1 ± 0.6 kcal/mol
→ C.CSC(=O)C1(C)C=C1: Ea = 84.6 ± 0.6 kcal/mol   energy change +2.7 ± 0.6 kcal/mol


Start: C=CC(C)(C)C(C)(N)[SiH2]CC
→ C=CC(C)(C)C(=C)[SiH2]CC.N: Ea = 71.0 ± 0.8 kcal/mol   energy change +10.3 ± 0.8 kcal/mol
→ C.C=CC(C)(C)C(=N)[SiH2]CC: Ea = 75.5 ± 2.1 kcal/mol   energy change +11.1 ± 0.8 kcal/mol
→ C=CC(C)C.CC[SiH2]C(C)=N: Ea = 90.2 ± 0.8 kcal/mol   energy change +13.9 ± 0.8 kcal/mol
→ CC1(C)CCCC[SiH2]C1(C)N: Ea = 96.3 ± 0.8 kcal/mol   energy change -15.6 ± 0.8 kcal/mol
→ CC[SiH2]C1(C)NCCC1(C)C: Ea = 97.4 ± 0.8 kcal/mol   energy change -12.6 ± 0.8 kcal/mol


Start: C/C=C(\C)C(O)CS
→ C=S.CC/C(C)=C/O: Ea = 41.0 ± 0.6 kcal/mol   energy change +27.3 ± 0.6 kcal/mol
→ CC[C@]1(C)SC[C@H]1O: Ea = 52.2 ± 2.1 kcal/mol   energy change -3.8 ± 0.6 kcal/mol
→ C[C@@H]1[C@@H](C)SC[C@H]1O: Ea = 58.3 ± 2.1 kcal/mol   energy change -17.6 ± 0.6 kcal/mol
→ C/C=C(\C)C(=O)CS.[H][H]: Ea = 58.9 ± 0.6 kcal/mol   energy change +20.2 ± 0.6 kcal/mol
→ C/C=C(C)/C=C/S.O: Ea = 66.9 ± 0.6 kcal/mol   energy change +9.1 ± 0.6 kcal/mol
→ CC[C@]1(C)O[C@H]1CS: Ea = 70.8 ± 0.6 kcal/mol   energy change +8.7 ± 0.6 kcal/mol
→ C/C=C\C.O=CCS: Ea = 83.8 ± 0.6 kcal/mol   energy change +17.5 ± 0.6 kcal/mol
→ C/C=C(\C)C=O.CS: Ea = 87.2 ± 0.6 kcal/mol   energy change +9.9 ± 0.6 kcal/mol


Start: ClC#CCCBr
→ Br.C=CC#CCl: Ea = 60.1 ± 0.4 kcal/mol   energy change +19.2 ± 0.5 kcal/mol
→ Cl[C]/C=C\CBr: Ea = 72.0 ± 0.5 kcal/mol   energy change +35.2 ± 2.0 kcal/mol
→ ClC(Br)=C1CC1: Ea = 76.1 ± 2.0 kcal/mol   energy change +1.5 ± 0.4 kcal/mol
→ Cl/C=C1\CC1Br: Ea = 76.9 ± 2.0 kcal/mol   energy change +0.8 ± 0.4 kcal/mol
→ C=C=C(Cl)CBr: Ea = 79.9 ± 2.0 kcal/mol   energy change -5.0 ± 0.4 kcal/mol